Calculated reactions, lowest barriers found (gas phase, no zero-point energy; products apart; ±0.6 kcal/mol)

# Nc1ccc(C2COC2=O)cc1
→ C=Cc1ccc(N)cc1.O=C=O: Ea = 42 kcal/mol   reaction energy -15 kcal/mol
→ C=O.Nc1ccc(C=C=O)cc1: Ea = 55 kcal/mol   reaction energy 34 kcal/mol
→ Nc1ccc(C(=C=O)CO)cc1: Ea = 81 kcal/mol   reaction energy 15 kcal/mol
→ N=C1C=CC(C2COC2=O)=CC1: Ea = 82 kcal/mol   reaction energy 28 kcal/mol
→ Nc1ccc(C2=C(O)OC2)cc1: Ea = 92 kcal/mol   reaction energy 28 kcal/mol
→ N=C1C=CC(C2COC2=O)C=C1: Ea = 109 kcal/mol   reaction energy 26 kcal/mol

# COC1COC1=O
→ C=COC.O=C=O: Ea = 43 kcal/mol   reaction energy -20 kcal/mol
→ C=O.COC=C=O: Ea = 58 kcal/mol   reaction energy 46 kcal/mol
→ COC1CO1.[C-]#[O+]: Ea = 69 kcal/mol   reaction energy 22 kcal/mol
→ C=O.OC1=CCO1: Ea = 78 kcal/mol   reaction energy 40 kcal/mol
→ COC(=C=O)CO: Ea = 81 kcal/mol   reaction energy 24 kcal/mol
→ COC(=O)C1CO1: Ea = 86 kcal/mol   reaction energy 3 kcal/mol